Computed reactions, easiest found (gas phase, no zero-point energy; reactants and products apart; closed-shell steps only; ±3 kJ/mol)

CNC[C@]1(C)O[C@@H](C)S1

| product | barrier (kJ/mol) | reaction energy (kJ/mol) |
|---|---|---|
| CC=O.CNCC(C)=S | 137 | 37 |
| C=NC.C[C@H]1O[C@@H](C)S1 | 439 | 98 |

C[C@@H](C[SiH3])O[C@@H](C)[C@@H](O)CCl

| product | barrier (kJ/mol) | reaction energy (kJ/mol) |
|---|---|---|
| C=C(O)[C@H](C)O[C@@H](C)C[SiH3].Cl | 269 | 66 |
| C/C=C/[SiH3].C[C@H](O)[C@@H](O)CCl | 274 | 62 |
| C=CC(O)CCl.CC(O)C[SiH3] | 293 | 85 |
| C[C@@H](/C=C\Cl)O[C@@H](C)C[SiH3].O | 308 | 62 |
| C[C@@H](/C=C/Cl)O[C@@H](C)C[SiH3].O | 310 | 68 |

COC(=O)CBr.OC1CN=C1F

| product | barrier (kJ/mol) | reaction energy (kJ/mol) |
|---|---|---|
| CO[C@H](CBr)O[C@@]1(F)N=C[C@H]1O | 242 | 9 |